Calculated barriers (electronic energies, gas phase; closed-shell steps only; machine-learned potential)

**O=C(CCl)C(O)CO**

| product | barrier (kcal/mol) | kind |
|---|---|---|
| C=O.O/C=C(\O)CCl | 40.9 ± 0.6 | loss of formaldehyde |
| O=CC(O)(CO)CCl | 44.9 ± 0.6 |  |
| O[C@H]1CO[C@]1(O)CCl | 51.0 ± 0.6 |  |
| OC[C@H]1O[C@@]1(O)CCl | 58.5 ± 0.6 |  |
| C=C(O)C(=O)CCl.O | 66.2 ± 0.6 | loss of water |
| OCC(O)/C(O)=C\Cl | 70.2 ± 0.6 | [1,3] hydrogen shift |
| OC/C(O)=C(\O)CCl | 76.3 ± 0.6 | [1,3] hydrogen shift |

**CC(=O)C(O)C(C)(C)C**

| product | barrier (kcal/mol) | kind |
|---|---|---|
| CC(C)(C)[C@H]1O[C@@]1(C)O | 51.7 ± 0.4 |  |
| C/C(O)=C/O.C=C(C)C | 58.3 ± 0.4 |  |
| C/C(O)=C\O.C=C(C)C | 61.2 ± 0.4 |  |
| C/C(O)=C(\O)C(C)(C)C | 74.7 ± 0.4 | [1,3] hydrogen shift |
| CC1(C)C[C@](C)(O)[C@H]1O | 90.0 ± 0.4 |  |
| CC(=O)C(=O)C(C)(C)C.[H][H] | 93.3 ± 0.4 | loss of hydrogen |
| CC(=O)C=O.CC(C)C | 94.3 ± 0.4 |  |
| CC(=O)C1CC1(C)C.O | 100.3 ± 2.0 | loss of water |

**C=CC(O)C(=O)CCCO**

| product | barrier (kcal/mol) | kind |
|---|---|---|
| C#C.O/C=C(/O)CCCO | 74.9 ± 0.4 | loss of acetylene |
| C=CC=O.CCCO.[C-]#[O+] | 76.5 ± 0.4 |  |
| C=C.O=CC(=O)CCCO | 80.8 ± 2.0 | loss of ethylene |
| C=CC(O)C(=O)OCCC | 82.2 ± 0.4 |  |
| C=C=CC(=O)CCCO.O | 84.6 ± 0.4 | loss of water |
| C=CC=O.O=CCCCO | 93.4 ± 0.4 |  |
| C=CC(O)C(=O)CC.C=O | 93.8 ± 0.4 | loss of formaldehyde |

**O=C(CCl)[C@H](O)[C@@H]1CO1**

| product | barrier (kcal/mol) | kind |
|---|---|---|
| O=CCO/C(=C/O)CCl | 50.4 ± 0.6 |  |
| O[C@@]1(CCl)O[C@@H]1[C@@H]1CO1 | 54.1 ± 0.6 |  |
| O=C(CCl)/C(O)=C\CO | 59.2 ± 0.6 |  |
| O=CCC(O)C(=O)CCl | 62.7 ± 2.1 |  |
| O/C(=C/Cl)[C@H](O)[C@@H]1CO1 | 69.8 ± 0.6 | [1,3] hydrogen shift |
| O/C(CCl)=C(/O)C1CO1 | 71.8 ± 0.6 | [1,3] hydrogen shift |
| C1CO1.O=CC(=O)CCl | 91.0 ± 0.6 |  |

**COC(=O)C(O)C(=O)CCN**

| product | barrier (kcal/mol) | kind |
|---|---|---|
| C=C(O)C(O)C(=O)OC.C=N | 43.5 ± 0.8 |  |
| CO[C@]1(O)O[C@H]1C(=O)CCN | 57.1 ± 0.8 |  |
| CO.NCCC(=O)C=O.[C-]#[O+] | 61.0 ± 0.8 |  |
| COC(=O)/C(O)=C(\O)CCN | 71.6 ± 0.8 | [1,3] hydrogen shift |
| COC(=O)C=O.NCCC=O | 104.2 ± 0.8 |  |

**O=CCC(=O)C(O)c1ccc(F)cc1**

| product | barrier (kcal/mol) | kind |
|---|---|---|
| O=C1C[C@H](O)[C@@H]2C=C(F)C=CC2=C1O | 56.5 ± 2.2 |  |
| O=C1CC(=O)[C@H]2C=C(CC=C2F)[C@H]1O | 77.0 ± 1.0 |  |
| O=CCC=O.O=Cc1ccc(F)cc1 | 98.0 ± 1.0 |  |